[R]c1cnc[nH]1 ([1,5] hydrogen shift): calculated barriers for 52 substituents R (gas phase, no zero-point energy; closed-shell steps only; lowest routes found)

R = 2-furyl: c1coc(-c2cnc[nH]2)c1 → C1=NCN=C1c1ccco1

barrier, kcal/mol
NCc1cnc[nH]1 → NCC1=NCN=C1: 52.2 ± 0.5
NC(=O)c1cnc[nH]1 → NC(=O)C1=NCN=C1: 52.7 ± 0.6
N#Cc1cnc[nH]1 → N#CC1=NCN=C1: 52.7 ± 0.5
C#Cc1cnc[nH]1 → C#CC1=NCN=C1: 52.3 ± 0.5
[SiH3]c1cnc[nH]1 → [SiH3]C1=NCN=C1: 52.6 ± 0.4
Sc1cnc[nH]1 → SC1=NCN=C1: 52.3 ± 0.4
CC(=O)c1cnc[nH]1 → CC(=O)C1=NCN=C1: 55.0 ± 0.6
CC(=O)Oc1cnc[nH]1 → CC(=O)OC1=NCN=C1: 50.3 ± 0.6
FC(F)(F)c1cnc[nH]1 → FC(F)(F)C1=NCN=C1: 51.9 ± 0.6
CC(=O)Nc1cnc[nH]1 → CC(=O)NC1=NCN=C1: 54.3 ± 0.6
Fc1cnc[nH]1 → FC1=NCN=C1: 47.8 ± 0.4
Clc1ccc(-c2cnc[nH]2)cc1 → Clc1ccc(C2=NCN=C2)cc1: 49.9 ± 0.8
OCc1cnc[nH]1 → OCC1=NCN=C1: 52.7 ± 0.5
Nc1cnc[nH]1 → NC1=NCN=C1: 47.9 ± 0.4
c1cc(-c2cnc[nH]2)ccn1 → C1=NCN=C1c1ccncc1: 50.5 ± 0.8
c1csc(-c2cnc[nH]2)c1 → C1=NCN=C1c1cccs1: 50.2 ± 0.7
Cc1cnc[nH]1 → CC1=NCN=C1: 50.4 ± 0.4
FC(F)c1cnc[nH]1 → FC(F)C1=NCN=C1: 53.3 ± 0.6
OB(O)c1cnc[nH]1 → OB(O)C1=NCN=C1: 56.4 ± 0.6
CN(C)c1cnc[nH]1 → CN(C)C1=NCN=C1: 47.3 ± 0.6
Clc1cnc[nH]1 → ClC1=NCN=C1: 50.0 ± 0.4
O=Cc1cnc[nH]1 → O=CC1=NCN=C1: 55.2 ± 0.5
C[Si](C)(C)c1cnc[nH]1 → C[Si](C)(C)C1=NCN=C1: 52.1 ± 0.6
COc1ccc(-c2cnc[nH]2)cc1 → COc1ccc(C2=NCN=C2)cc1: 50.0 ± 0.9
O=C(O)Cc1cnc[nH]1 → O=C(O)CC1=NCN=C1: 51.2 ± 0.6
Oc1cnc[nH]1 → OC1=NCN=C1: 49.3 ± 0.4
C=Cc1cnc[nH]1 → C=CC1=NCN=C1: 51.4 ± 0.5
CCc1cnc[nH]1 → CCC1=NCN=C1: 50.1 ± 0.5
OCCc1cnc[nH]1 → OCCC1=NCN=C1: 53.1 ± 0.6
CC#Cc1cnc[nH]1 → CC#CC1=NCN=C1: 52.1 ± 0.6
CC(=O)Cc1cnc[nH]1 → CC(=O)CC1=NCN=C1: 51.8 ± 0.6
COCc1cnc[nH]1 → COCC1=NCN=C1: 52.2 ± 0.6
CP(C)c1cnc[nH]1 → CP(C)C1=NCN=C1: 52.1 ± 0.6
O=C(O)c1cnc[nH]1 → O=C(O)C1=NCN=C1: 55.5 ± 0.6
c1c[nH]cn1 → C1=NCN=C1: 50.9 ± 0.4
c1coc(-c2cnc[nH]2)c1 → C1=NCN=C1c1ccco1: 52.7 ± 0.7
FCc1cnc[nH]1 → FCC1=NCN=C1: 51.2 ± 0.5
CSc1cnc[nH]1 → CSC1=NCN=C1: 50.2 ± 0.5
COc1cnc[nH]1 → COC1=NCN=C1: 49.8 ± 0.5
C=C(C)c1cnc[nH]1 → C=C(C)C1=NCN=C1: 51.6 ± 0.6
c1ncc(C2CC2)[nH]1 → C1=NCN=C1C1CC1: 49.8 ± 0.6
N#CCc1cnc[nH]1 → N#CCC1=NCN=C1: 51.0 ± 0.6
c1ncc(C2CCC2)[nH]1 → C1=NCN=C1C1CCC1: 50.5 ± 0.6
ClCc1cnc[nH]1 → ClCC1=NCN=C1: 51.0 ± 0.5
Brc1cnc[nH]1 → BrC1=NCN=C1: 50.3 ± 0.4
c1ccc(-c2cnc[nH]2)cc1 → C1=NCN=C1c1ccccc1: 50.1 ± 0.8
c1ncc(C2CO2)[nH]1 → C1=NCN=C1C1CO1: 51.8 ± 0.6
CC(C)c1cnc[nH]1 → CC(C)C1=NCN=C1: 50.6 ± 0.6
FC(F)(F)Oc1cnc[nH]1 → FC(F)(F)OC1=NCN=C1: 48.9 ± 0.7
C#CCc1cnc[nH]1 → C#CCC1=NCN=C1: 51.3 ± 0.6
CC(C)(C)c1cnc[nH]1 → CC(C)(C)C1=NCN=C1: 50.2 ± 0.6
COC(=O)c1cnc[nH]1 → COC(=O)C1=NCN=C1: 55.4 ± 0.6